Isomers, calculated energies in kcal/mol (electronic energies, gas phase; best shapes found; from a machine-learned potential)

| isomer | energy |
|---|---|
| CC(=O)C1(F)C(F)=CC1(C)C | 0.0 |
| CC(=O)C1(F)/C(=C/F)C1(C)C | 13.7 ± 0.8 |
| C/C(O)=C(\F)C(C)(C)C#CF | 37.8 ± 0.8 |

| isomer | energy |
|---|---|
| C=C1NC(=S)C1=O | 0.0 |
| C#CC(=O)C(N)=S | 5.8 ± 0.5 |
| C#CC(=O)C(=N)S | 17.6 ± 0.5 |

| isomer | energy |
|---|---|
| CCC(Cl)(CC)C(=O)F | 0.0 |
| CC[C@H]1CCO[C@@]1(F)Cl | 9.5 ± 0.6 |
| C=C(CC)C(F)(Cl)OC | 28.0 ± 0.6 |

| isomer | energy |
|---|---|
| OCC1C=C(O)CCO1 | 0.0 |
| C/C=C(O)\C=C(\O)CO | 7.6 ± 0.4 |
| C=C/C(O)=C\C(O)CO | 13.3 ± 0.4 |
| OC/C=C/C(O)=C\CO | 14.6 ± 0.4 |
| C/C=C(/O)[C@H]1O[C@@H]1CO | 21.6 ± 0.4 |

| isomer | energy |
|---|---|
| CC1CCOC=[O+]1 | 0.0 |
| CC1=[O+]COCC1 | 11.1 ± 0.3 |
| CC1(C)C=[O+]CO1 | 24.5 ± 0.3 |
| C=C1CCOC[OH+]1 | 37.1 ± 0.3 |
| C[C-]1CC[OH+]C=[O+]1 | 82.4 ± 0.3 |

| isomer | energy |
|---|---|
| CCC(C)N(C)C(=O)NC | 0.0 |
| CC(C)N(C)C(=O)N(C)C | 7.8 ± 0.7 |
| CCCN(C)C(=O)N(C)C | 9.1 ± 0.7 |
| CC(C)/N=C(\[O-])[N+](C)(C)C | 28.1 ± 0.7 |